[1,3] shift of a group, calculated barrier and reaction energy (gas phase, no zero-point energy; closed-shell steps only)

(barrier, reaction energy; kcal/mol)
C=NC1C=C1O | OC1=CCN=C1 | 30.5 ± 0.4 | -56.5 ± 0.4
CC(Br)/C(F)=C/O | C/C=C(/F)C(O)Br | 40.8 ± 0.5 | 1.8 ± 0.5
NOC(F)C1=CNCC1 | N=CC1(C(F)ON)CC1 | 73.4 ± 2.1 | 12.4 ± 0.6
C=C(O)SCOC | COCCC(O)=S | 58.8 ± 0.5 | -13.5 ± 0.5
C=NC1C=C1O | OC1=CC=NC1 | 31.8 ± 0.4 | -57.9 ± 0.4
CC(=O)CCN(C#[O+])[B-](F)(F)F | CC(=O)CCN(B(F)F)C(=O)F | 20.4 ± 0.8 | 4.2 ± 0.8